[1,5] shift of a group, calculated (gas phase, electronic energies; closed-shell steps only; machine-learned potential)

(barrier, reaction energy; kJ/mol)
C=C1CC(Cl)C(Br)=C1OC>>COC1=C(CCl)CC=C1Br  175 ± 3  4 ± 3
C1=NC2=NCCC2O1>>O=C/N=C1\C2CCN12  220 ± 2  204 ± 2
NC[SiH]1CC=NC=C1O>>NCC1C[SiH]=C(O)C=N1  301 ± 3  123 ± 3
COc1ccc(C[O-])cc1>>C=C1C=CC([O-])(OC)C=C1  436 ± 10  30 ± 2
[O-]Cc1ccc(F)cc1>>C=C1C=CC([O-])(F)C=C1  439 ± 10  -5 ± 3
Cc1ccc(C[O-])cc1>>C=C1C=CC(C)([O-])C=C1  442 ± 10  83 ± 2